Loss of ketene, calculated reaction energy and barrier (electronic energies, gas phase; products apart; closed-shell steps only; from a machine-learned potential)

reaction energy, barrier in kcal/mol
CC1=NCCC1(O)C=C=O | C=C=O.CC1=NCCC1=O | 8.3 ± 0.7 | 58.2 ± 0.7
CC1=NCCC1(O)C=C=O | C=C=O.CC1=C(O)CC=N1 | 21.3 ± 0.7 | 64.4 ± 0.7
C=COC1(C)OCC1=C | C=C=O.CC1=C(C)OC1 | 10.5 ± 0.4 | 48.9 ± 0.4
C#COC(CF)OC | C=C=O.CO/C=C\F | -10.7 ± 0.6 | 33.9 ± 0.6
C=COC1(Cl)CNC=C1C | C=C=O.CC1=C(Cl)CNC1 | 9.4 ± 0.7 | 42.0 ± 0.7